Isomers by computed energy, kcal/mol (gas phase, electronic energies; best shapes found; ±0.5 kcal/mol)

| isomer | energy |
|---|---|
| CCC1=CCC(=O)CO1 | 0.0 |
| C/C=C1\CCC(=O)CO1 | 3.6 |
| O=C1CCC2(CC2)OC1 | 11.7 |
| OC1=CCC2(CC2)OC1 | 20.4 |
| OC1=COC2(CC1)CC2 | 21.0 |
| O=C(CO)CC=C1CC1 | 31.8 |
| C=CC1(OCC=O)CC1 | 38.5 |

| isomer | energy |
|---|---|
| CC1=CCCC(N)(Cl)C1=S | 0.0 |
| CC1=C([S-])C(=[NH2+])C(Cl)CC1 | 8.3 |
| CC1=CCCC(=N)C1(S)Cl | 11.1 |
| C[C@@]12CCC[C@@](Cl)(N1)C2=S | 20.3 |

| isomer | energy |
|---|---|
| CS[C@@H]1C[C@@H]1C=O | 0.0 |
| C=C/C=C\S(C)=O | 18.1 |
| CS(=O)C1C=CC1 | 25.9 |
| CSOC1C=CC1 | 29.3 |
| C[S+](O)[C-]1C=CC1 | 53.8 |
| [CH2-][S+](O)C1C=CC1 | 53.8 |

| isomer | energy |
|---|---|
| CC#CC1=CC(C(N)=O)C1 | 0.0 |
| CC#CC1=CC(C(=N)O)C1 | 11.2 |
| C=C=C=C=CC(C)C(N)=O | 13.8 |